Computed reactant, transition state and product (electronic energies, gas phase; ±1.7 kJ/mol)

OCC(O)O → O.O=CCO (loss of water)

Reactant (Å):
C 0.5 0.4 0.4
O -0.6 0.3 1.4
O 0.4 1.5 -0.3
C 0.3 -0.9 -0.4
O -0.9 -0.8 -1.1
H 1.4 0.4 0.9
H -0.6 1.2 1.8
H -0.3 1.4 -1.0
H 0.4 -1.7 0.2
H 1.1 -0.9 -1.2
H -1.6 -0.8 -0.5

Transition state (Å), 192 kJ/mol above it:
C 0.5 0.2 0.6
O -0.5 0.3 1.5
O 0.2 1.6 -0.1
C 0.3 -0.9 -0.4
O -1.0 -0.8 -1.0
H 1.5 0.3 1.0
H -0.6 1.4 0.8
H -0.4 1.4 -0.9
H 0.5 -1.9 0.1
H 1.0 -0.8 -1.2
H -1.6 -0.8 -0.2

Product (Å), at +26 kJ/mol:
C 0.5 -0.8 1.5
O -0.4 -0.8 2.3
O -0.1 1.9 -1.6
C 0.4 -0.7 0.0
O -0.9 -0.5 -0.3
H 1.6 -1.0 1.9
H -0.7 2.6 -2.0
H -0.7 1.2 -1.3
H 0.8 -1.6 -0.4
H 1.0 0.2 -0.3
H -1.4 -0.5 0.5

Changing bonds at start, saddle and product (Å; atoms numbered as listed): C1-O3 1.39, 1.63, 4.22; O2-H7 0.96, 1.35, 5.43; O3-H7 2.40, 1.15, 0.96


C#CC(O)(O)CCC(=O)O → C#CC(=O)CCC(=O)O.O (loss of water)

Reactant (Å):
C 0.1 0.2 -1.2
O 1.0 1.2 -1.2
O -1.2 0.6 -1.5
C 0.1 -0.5 0.2
C 0.5 -0.8 -2.2
C 0.9 -1.5 -3.1
C -0.3 0.5 1.2
C -0.3 -0.1 2.6
O 0.0 -1.2 2.9
O -0.7 0.8 3.5
H 1.3 1.5 -2.1
H -1.3 0.8 -2.4
H -0.6 -1.3 0.2
H 1.1 -0.8 0.4
H 1.2 -2.2 -3.9
H 0.3 1.4 1.2
H -1.3 0.9 1.0
H -0.6 0.4 4.4

Transition state (Å), 184 kJ/mol above it:
C -0.1 -0.1 -1.3
O 0.7 1.4 -1.4
O -1.3 0.5 -1.6
C 0.1 -0.5 0.2
C 0.5 -0.9 -2.3
C 1.0 -1.6 -3.1
C -0.4 0.5 1.2
C -0.4 -0.1 2.6
O -0.0 -1.2 2.9
O -0.7 0.9 3.5
H 1.2 1.4 -2.2
H -0.5 1.5 -1.7
H -0.4 -1.5 0.3
H 1.2 -0.7 0.3
H 1.4 -2.3 -3.8
H 0.2 1.4 1.2
H -1.4 0.8 1.0
H -0.7 0.4 4.3

Product (Å), at +1 kJ/mol:
C -0.2 -0.5 -1.4
O 0.6 3.0 -0.6
O -0.5 0.6 -1.8
C 0.1 -0.9 0.0
C 0.0 -1.6 -2.4
C 0.2 -2.5 -3.1
C -0.3 0.2 1.0
C -0.1 -0.1 2.4
O 0.5 -1.2 2.8
O -0.5 0.8 3.3
H 0.7 3.8 -1.1
H 0.1 2.4 -1.2
H -0.5 -1.8 0.2
H 1.1 -1.1 0.1
H 0.4 -3.3 -3.8
H 0.2 1.2 0.8
H -1.4 0.5 0.9
H -0.3 0.5 4.1

Changing bonds at start, saddle and product (Å; atoms numbered as listed): C1-O2 1.41, 1.72, 3.65; O3-H12 0.96, 1.29, 2.00; O2-H12 2.66, 1.18, 0.96


C=C1CCNC1(Cl)Br → Br.C=C1CCN=C1Cl (loss of hydrogen bromide)

Reactant (Å):
C -0.0 0.2 2.2
C -0.1 0.1 0.9
C -1.2 0.5 -0.1
C -0.6 0.3 -1.5
N 0.8 0.3 -1.2
C 1.0 -0.4 -0.0
Cl 2.7 -0.2 0.6
Br 0.8 -2.4 -0.2
H -0.9 0.6 2.7
H 0.9 -0.1 2.7
H -2.1 -0.2 0.1
H -1.5 1.5 0.1
H -0.9 -0.6 -1.9
H -0.8 1.2 -2.1
H 1.4 -0.0 -2.0

Transition state (Å), 58 kJ/mol above it:
C -0.0 0.3 2.2
C -0.1 0.3 0.9
C -1.2 0.5 -0.0
C -0.6 0.3 -1.4
N 0.8 0.2 -1.2
C 1.1 0.1 0.1
Cl 2.7 -0.2 0.6
Br 0.6 -2.8 -1.0
H -0.9 0.5 2.8
H 0.9 0.1 2.8
H -2.0 -0.2 0.2
H -1.6 1.5 0.1
H -0.9 -0.7 -1.8
H -0.8 1.1 -2.1
H 1.4 -0.3 -1.9

Product (Å), at +5 kJ/mol:
C 0.0 1.0 2.3
C -0.1 0.5 1.1
C -1.3 0.5 0.2
C -0.8 0.0 -1.2
N 0.6 -0.4 -0.9
C 0.9 -0.1 0.3
Cl 2.5 -0.4 0.9
Br 1.8 -2.5 -3.1
H -0.8 1.4 2.9
H 1.0 0.9 2.8
H -2.1 -0.2 0.6
H -1.8 1.5 0.1
H -1.3 -0.8 -1.6
H -0.8 0.8 -1.9
H 1.4 -1.5 -2.1

Bond lengths, start to saddle to product (Å; atoms in order): N5-H15 1.01, 1.02, 1.84; C6-Br8 2.06, 3.12, 4.25; Br8-H15 3.02, 2.83, 1.45